Computed reactions and their energies (electronic energies, gas phase; products apart; from a machine-learned potential, ±0.4 kcal/mol)

Start: COCC(O)Br
- Br.COCC=O: ΔE = 15.2 kcal/mol  (loss of hydrogen bromide)
- COC(O)CBr: ΔE = -4.6 kcal/mol
- C=C(O)Br.CO: ΔE = 18.2 kcal/mol  (loss of methanol)
- CO/C=C/Br.O: ΔE = 15.3 kcal/mol  (loss of water)
- COC.O=CBr: ΔE = 15.2 kcal/mol